[1,3] hydrogen shift, calculated (gas phase, no zero-point energy; closed-shell steps only)

barrier in kcal/mol
[BH3-][S+]=C=NCCOC → BS/C=N/CCOC: 15.1 ± 0.6
N=C(S)C1=NOCCO1 → NC(=S)C1=NOCCO1: 30.6 ± 0.6
OC/[O+]=C/Cc1ccccc1 → [OH+]=COCCc1ccccc1: 45.3 ± 0.5
C=CC(CC(C)=O)S(C)=O → C=CC(CC(C)=O)[S+]([CH2-])O: 51.0 ± 0.7
C=CC(F)S(C)=O → C=CC(F)[S+]([CH2-])O: 52.5 ± 0.5
CC[N+](=N)[BH2-]/C(Cl)=N\C → CCN(N)B/C(Cl)=N\C: 58.5 ± 0.7
O=C(CO)C(S)P(F)Cl → OC/C(O)=C(\S)P(F)Cl: 59.1 ± 0.6
CO[C@@](C)(O)[C@@H](S)CN → COC(C)(O)[C-](S)C[NH3+]: 61.8 ± 0.6
C=C(O)[C@@H](F)C(=O)[C@H]1CO1 → CC(=O)[C@@H](F)C(=O)[C@H]1CO1: 64.2 ± 0.7
C=C(O)[C@@H](F)C(=O)[C@H]1CO1 → C=C(O)/C(F)=C(\O)C1CO1: 71.9 ± 0.7
C[C@@H]1CC[C@@H](C)C1C=O → C[C@@H]1CC[C@@H](C)C1=CO: 74.1 ± 0.4
O=C1COC(S)C1 → OC1=CC(S)OC1: 79.8 ± 0.5
C=CC(c1ccncc1)S(C)=O → C/C=C(/c1ccncc1)S(C)=O: 80.8 ± 0.8
O=C1O[C@@H]2C[SiH2][C@H]12 → OC1=C2[SiH2]CC2O1: 87.8 ± 0.5
C=CC(Cc1ccccc1)S(C)=O → C/C=C(\Cc1ccccc1)S(C)=O: 88.0 ± 0.9